Loss of water, calculated barrier and reaction energy (gas phase, no zero-point energy; products apart; closed-shell steps only; from a machine-learned potential, ±0.6 kcal/mol)

barrier, reaction energy in kcal/mol
- C=C(C(N)O)N1CCO1 → C=C(C=N)N1CCO1.O: 57, 12
- CC1CCCN1O → CC1=NCCC1.O: 57, -29
- C/C(=C\N)CCNO → C/C(=C\N)CC=N.O: 61, -26
- CN1OC(O)CC1=O → Cn1occc1=O.O: 64, 10
- C/C(Br)=C(/CCF)C(C)O → C=C(Br)/C(=C/C)CCF.O: 64, 13
- ON1CCCC(CF)C1 → FCC1C=NCCC1.O: 65, -21
- OCCPS → C=CPS.O: 67, 12
- OCCCC#CS → C=CCC#CS.O: 72, 12
- C=C(CO)CO → C=C1COC1.O: 73, 25
- OC1=C(Cl)CC(O)C1 → O.OC1=C(Cl)C=CC1: 74, 11
- CC(O)(C=O)CN → C/C(C=O)=C/N.O: 75, 4
- C#CC(C)(O)CONCC → C#C/C(C)=C/ONCC.O: 76, 8
- CC(CO)NCS → C=C(C)NCS.O: 78, 6
- C=C(O)C#CC(C)NC → C=C=C=C=C(C)NC.O: 80, 25
- COC(=S)C(C)(O)Cl → C=C(Cl)C(=S)OC.O: 90, 21